Easiest reactions found, calculated (electronic energies, gas phase; reactants and products apart; closed-shell steps only; machine-learned potential)

{"reactant": "C#CN(CC)C(O)(Br)CC", "reactions_kcal_mol": [{"product": "Br.C#CN(CC)C(=O)CC", "barrier": 12.5, "reaction_energy": -2.9, "error": 0.8, "type": "loss of hydrogen bromide"}, {"product": "C=C=NCC.CCC(=O)Br", "barrier": 36.0, "reaction_energy": -6.6, "error": 0.7}, {"product": "C#CNCC.CCC(=O)Br", "barrier": 44.3, "reaction_energy": 8.1, "error": 0.7}, {"product": "C=C.C=C=NC(O)(Br)CC", "barrier": 50.8, "reaction_energy": 10.2, "error": 0.7, "type": "loss of ethylene"}, {"product": "C/C=C(/O)Br.C=C=NCC", "barrier": 59.6, "reaction_energy": 13.7, "error": 0.7}]}


{"reactant": "O=CC1C=NCS1", "reactions_kcal_mol": [{"product": "O[C@H]1[C@H]2N=CS[C@@H]12", "barrier": 49.8, "reaction_energy": 13.4, "error": 0.5}, {"product": "C1=CSCN1.[C-]#[O+]", "barrier": 52.5, "reaction_energy": 7.6, "error": 0.5, "type": "loss of carbon monoxide"}, {"product": "C=O.c1cscn1", "barrier": 58.9, "reaction_energy": 8.2, "error": 0.5, "type": "loss of formaldehyde"}, {"product": "O/C=C1\\C=NCS1", "barrier": 63.1, "reaction_energy": 3.7, "error": 0.5, "type": "[1,3] hydrogen shift"}, {"product": "C=NCC(=S)C=O", "barrier": 63.7, "reaction_energy": 22.0, "error": 0.5}, {"product": "O=CC1[CH-][NH+]=CS1", "barrier": 71.6, "reaction_energy": 35.6, "error": 0.6, "type": "[1,2] hydrogen shift"}]}


{"reactant": "CC(C)=C(C)C(S)Cl", "reactions_kcal_mol": [{"product": "CC(C)=C(C)C=S.Cl", "barrier": 28.8, "reaction_energy": 9.5, "error": 0.6, "type": "loss of hydrogen chloride"}, {"product": "C/C(=C/S)C(C)(C)Cl", "barrier": 42.2, "reaction_energy": -1.4, "error": 0.6, "type": "[1,3] shift of a group"}, {"product": "C=C(C)/C(C)=C\\S.Cl", "barrier": 44.7, "reaction_energy": 14.0, "error": 0.6, "type": "loss of hydrogen chloride"}, {"product": "CC(C)[C@]1(C)S[C@@H]1Cl", "barrier": 53.9, "reaction_energy": -4.6, "error": 0.6}]}


{"reactant": "CCC1=NCN(OC)CC1", "reactions_kcal_mol": [{"product": "CCC1=NC[N+](C)([O-])CC1", "barrier": 71.0, "reaction_energy": 8.2, "error": 0.8, "type": "[1,2] shift of a group"}]}


{"reactant": "C[Si](C)(N)S.NCC1(O)CS1", "reactions_kcal_mol": [{"product": "C.C[Si@](N)(S)O[C@@]1(CN)CS1", "barrier": 47.2, "reaction_energy": -25.9, "error": 0.8}, {"product": "C[Si](C)(N)SCC(O)(S)CN", "barrier": 53.7, "reaction_energy": -17.2, "error": 0.8}, {"product": "CC(O)(CN)SS[Si](C)(C)N", "barrier": 60.7, "reaction_energy": -22.4, "error": 2.1}]}


{"reactant": "CN[Si@H](C1=CC1)[C@H](C)O", "reactions_kcal_mol": [{"product": "CC=O.CN[SiH]=C1CC1", "barrier": 40.7, "reaction_energy": 21.0, "error": 0.6, "type": "loss of acetaldehyde"}, {"product": "CC#C[Si@@H](NC)[C@H](C)O", "barrier": 53.5, "reaction_energy": -27.2, "error": 0.6}, {"product": "CC=C=[Si](NC)C(C)O", "barrier": 60.5, "reaction_energy": -0.7, "error": 2.1}, {"product": "C=C[SiH](NC)C1=CC1.O", "barrier": 64.5, "reaction_energy": 9.7, "error": 0.6, "type": "loss of water"}]}


{"reactant": "CN1C=CCO1.ClCC1=CC1", "reactions_kcal_mol": [{"product": "CN1OC=C[C@H]1[C@@H]1C[C@H]1CCl", "barrier": 28.9, "reaction_energy": -55.9, "error": 0.8, "type": "addition"}]}


{"reactant": "N/C(S)=C\\CF.O=C(O)C1=NS1", "reactions_kcal_mol": [{"product": "NC(=S)[C@H](CF)[C@]1(C(=O)O)NS1", "barrier": 3.8, "reaction_energy": -50.6, "error": 0.8, "type": "addition"}, {"product": "[NH2+]=C(S)C(CF)/N=C(/[S-])C(=O)O", "barrier": 5.0, "reaction_energy": -31.4, "error": 0.9}]}